Calculated reaction path (gas phase, no zero-point energy; ±0.5 kcal/mol)

OC1C=C(F)CN1 → NC/C(F)=C\C=O

13
reactant, positions in Å
O -2.11 -0.65 0.67
C -0.93 0.11 0.62
C 0.31 -0.67 0.99
C 1.21 -0.51 0.03
F 2.43 -1.04 -0.02
C 0.76 0.38 -1.08
N -0.65 0.57 -0.74
H -2.07 -1.26 -0.08
H -1.11 0.93 1.32
H 0.40 -1.25 1.89
H 0.89 -0.10 -2.05
H 1.33 1.31 -1.08
H -0.97 1.51 -0.90

13
transition state, 39.9 kcal/mol above the reactant
O -2.01 -0.77 0.58
C -0.97 0.04 0.82
C 0.36 -0.61 1.14
C 1.18 -0.53 0.10
F 2.40 -1.05 -0.00
C 0.65 0.20 -1.10
N -0.73 0.48 -0.67
H -1.59 -0.35 -0.68
H -1.17 0.92 1.45
H 0.55 -1.11 2.07
H 0.66 -0.42 -1.99
H 1.20 1.11 -1.29
H -1.05 1.42 -0.87

13
product, 4.8 kcal/mol relative to the reactant
O -1.85 -0.85 2.43
C -1.24 -0.40 1.49
C 0.09 -0.92 1.14
C 0.87 -0.54 0.12
F 2.08 -1.12 0.03
C 0.71 0.43 -1.01
N -0.64 0.91 -1.19
H -1.22 0.19 -1.60
H -1.64 0.40 0.87
H 0.48 -1.69 1.80
H 1.14 -0.06 -1.89
H 1.36 1.28 -0.79
H -0.65 1.69 -1.83

Changing bonds at start, saddle and product (Å; atoms numbered as listed): O1–H8 0.96, 1.40, 4.21; C2–N7 1.46, 1.57, 3.04; N7–H8 2.41, 1.20, 1.01


NCC(=[NH2+])CCCl → N=C(C[NH3+])CCCl ([1,4] hydrogen shift)

17
reactant, positions in Å
C -0.20 -0.03 -0.03
C 1.20 -0.56 -0.10
N -0.84 0.41 -1.05
C -0.93 -0.02 1.28
N -2.29 0.45 1.10
C 2.05 -0.11 -1.27
Cl 1.41 -0.72 -2.83
H 1.12 -1.65 -0.09
H 1.70 -0.28 0.83
H -1.79 0.73 -0.84
H -0.44 0.40 -1.98
H -0.36 0.61 1.96
H -0.87 -1.03 1.69
H -2.50 1.24 1.70
H -2.97 -0.26 1.27
H 3.05 -0.51 -1.17
H 2.10 0.97 -1.35

17
transition state, 9.1 kcal/mol above the reactant
C -0.14 -0.02 -0.04
C 1.26 -0.53 -0.08
N -0.83 0.50 -0.97
C -0.93 -0.10 1.26
N -2.26 0.46 0.92
C 2.07 -0.14 -1.30
Cl 1.39 -0.85 -2.79
H 1.22 -1.62 0.01
H 1.78 -0.17 0.82
H -1.94 0.69 -0.27
H -0.44 0.57 -1.90
H -0.45 0.48 2.04
H -1.01 -1.13 1.60
H -2.49 1.29 1.45
H -3.01 -0.22 1.01
H 3.09 -0.50 -1.21
H 2.09 0.94 -1.44

17
product, 6.7 kcal/mol relative to the reactant
C -0.13 0.05 -0.09
C 1.27 -0.49 -0.08
N -0.76 0.64 -1.01
C -0.92 -0.13 1.20
N -2.28 0.43 0.95
C 2.08 -0.19 -1.33
Cl 1.41 -1.02 -2.75
H 1.22 -1.57 0.08
H 1.79 -0.07 0.78
H -2.18 0.80 -0.05
H -0.25 0.73 -1.89
H -0.46 0.40 2.02
H -1.00 -1.18 1.47
H -2.53 1.18 1.58
H -3.01 -0.27 0.98
H 3.10 -0.54 -1.20
H 2.10 0.87 -1.55

Bond lengths, start to saddle to product (Å; atoms in order): N3–H10 1.03, 1.32, 1.72; N5–H10 2.02, 1.26, 1.06